Calculated barriers (gas phase, electronic energies; relative to separate molecules; machine-learned potential, ±2 kJ/mol)

C[S:2](=O)([C:1]#N)=[O:3].C[SH:4]>>C[S:2](=O)[OH:3].C[S:4][C:1]#N
broken C1–S2, S4–H5; formed C1–S4, O3–H5
Ea = 137 kJ/mol

C[S:1](=O)(C#N)=[O:2].C[SH:3]>>C[S:1](=O)(C#N)([OH:2])[S:3]C
broken S3–H4; formed S1–S3, O2–H4
Ea = 192 kJ/mol